Computed reactions and their energies (gas phase, no zero-point energy; reactants and products apart; from a machine-learned potential, ±0.6 kcal/mol)

product, reaction energy (kcal/mol)

Reactions of COC1C=CN(S)C1
COC1=CC=NC1.S	-4.4  (loss of hydrogen sulfide)
CO[C@@H]1CN=C[C@@H]1S	-13.9  ([1,3] shift of a group)
C=O.SN1CC=CC1	+14.6  (loss of formaldehyde)
COC1CC=[N+]([S-])C1	-4.2  ([1,4] hydrogen shift)
COC1C=CN=[SH]C1	+22.6  ([1,2] shift of a group)
COC/C=C\C=N\S	+7.7
CO/C(C)=C/C=N/S	-1.2

* * *

Reactions of C=C(C)N(C)C.CNNS
CNN(S)C(C)(C)N(C)C	-14.7  (addition)
CC(CN(C)NS)N(C)C	-15.9  (addition)

* * *

Reactions of OCNCC(Cl)=C=S
O/C=[NH+]/C/C(Cl)=C/[S-]	+16.3  ([1,5] hydrogen shift)
C=O.NCC(Cl)=C=S	+16.1  (loss of formaldehyde)
S=C1OCNCC1Cl	-27.3
C=NCC(Cl)=C=S.O	+12.1  (loss of water)